Easiest reactions found, calculated (gas phase, electronic energies; products apart)

reaction, reaction energy, barrier (kJ/mol)
C/N=C(\N)C1=CC1(C)N -> C[N-]C(N)=C=CC(C)=[NH2+] | 34 ± 3 | 114 ± 3
C/N=C(\N)C1=CC1(C)N -> [CH2-]C1([NH3+])C=C1/C(N)=N/C | 285 ± 3 | 317 ± 3
C=C=C(Br)SNC(C)S -> C=CC(=S)Br.CC(=N)S | -62 ± 3 | 149 ± 3
C=C=C(Br)SNC(C)S -> C=C=C(Br)S[NH2+]C(C)[S-] | 117 ± 3 | 151 ± 3
C=C=C(Br)SNC(C)S -> C=C=C(Br)S/N=C/C.S | 65 ± 3 | 197 ± 3
C=C=C(Br)SNC(C)S -> C#CC(=S)Br.CC(N)S | 53 ± 3 | 208 ± 3
C=C=C(Br)SNC(C)S -> C.C=C=C(Br)SNC=S | 31 ± 3 | 361 ± 9
CCC(=S)C(C)CN -> CC[C@@]1(S)NC[C@H]1C | 40 ± 2 | 155 ± 2
CCC(=S)C(C)CN -> C/C=C(/S)CC.C=N | 107 ± 2 | 157 ± 2
CCC(=S)C(C)CN -> CC/C(S)=C(\C)CN | 10 ± 2 | 193 ± 2
CCC(=S)C(C)CN -> C/C=C/N.CCC=S | 97 ± 2 | 214 ± 2
CCC(=S)C(C)CN -> C/C=C(/S)C(C)CN | 13 ± 2 | 237 ± 2
CCC(=S)C(C)CN -> C=C.CC(C=S)CN | 127 ± 2 | 288 ± 2
CCC(=S)C(C)CN -> C=N.CCC(=S)CC | 95 ± 2 | 401 ± 3